Easiest computed reactions found for [N-]=[N+]=CC=O, by partner (gas phase, electronic energies; reactants and products apart; machine-learned potential, ±3 kJ/mol)

barrier and reaction energy in kJ/mol
nitrone → CN(O)COC=C=[N+]=[N-]   55   28
1,3-butadiene → C=C[C@H]1C[C@@H](C=O)N=N1   79   -104
furan → O=C[C@H]1N=N[C@@H]2C=CO[C@H]12   109   -53
imidazole → O=C[C@H]1N=N[C@@H]2NC=N[C@H]12   121   -44
hydrazoic acid → N#N.N=N/N=C\C=O   122   -166